[1,2] shift of a group: 6 computed examples (gas phase, no zero-point energy; closed-shell steps only; machine-learned potential)

(barrier, reaction energy; kJ/mol)
C=CCC1=CC(=O)C=CC1(N)[O-] → C=CCC1(N)C=C([O-])C=CC1=O: 62 ± 4, -25 ± 4
COC(=O)/C=C/[SiH3-]OO → CO/C([O-])=C\C([SiH3])OO: 79 ± 3, 54 ± 3
CN1SBC(C)(C)CS1 → C/N=S1\CC(C)(C)BS1: 185 ± 9, 52 ± 3
C=C(C=C(C)C)CN=O → C=C(C=C(C)C)[N+](=C)[O-]: 204 ± 3, -9 ± 3
CC(C)(N)C#CF → C/C(N)=C(\C)[C]F: 247 ± 2, 7 ± 2
[N-]=[N+]=Cc1ccc([N+](=O)[O-])cc1 → [N-]=[N+]=Cc1ccc(ON=O)cc1: 276 ± 4, 13 ± 4